Calculated reaction energies (gas phase, electronic energies; relative to separate molecules; products apart, ions in contact; from a machine-learned potential, ±0.6 kcal/mol)

**CS(=O)(=O)Cl.NN**

| product | reaction energy (kcal/mol) |
|---|---|
| CS(=O)(=O)[NH2+]N.[Cl-] | 5.5 |
| CS(=O)O.Cl.N=N | 20.9 |
| CS(=O)(O)(Cl)NN | 35.5 |

* * *

**NC(=O)CS(=O)(=O)Cl.NN**

| product | reaction energy (kcal/mol) |
|---|---|
| NNC(N)(O)CS(=O)(=O)Cl | -2.4 |
| N[NH+]=S(=O)(O)CC(N)=O.[Cl-] | 24.3 |
| NNS(=O)(O)(Cl)CC(N)=O | 25.9 |